Lowest calculated barriers found (electronic energies, gas phase; products apart; closed-shell steps only)

**COc1ccc([C@H]2CC[C@H]2O)cc1**
- COC1=CC/C(=C/CCC=O)C=C1: activation energy 53.0 ± 0.6 kcal/mol; energy change 17.5 ± 0.5 kcal/mol
- CCC(C=O)c1ccc(OC)cc1: activation energy 70.5 ± 2.1 kcal/mol; energy change -13.1 ± 0.5 kcal/mol

**O=C(O)[C@H]1CC[C@@H]1C1CC1**
- C=CC(=O)O.C=CC1CC1: activation energy 59.5 ± 2.0 kcal/mol; energy change 22.1 ± 0.4 kcal/mol
- C=C.O=C(O)/C=C/C1CC1: activation energy 67.9 ± 2.0 kcal/mol; energy change 21.9 ± 0.4 kcal/mol
- C=CC[C@H]1CC[C@@H]1C(=O)O: activation energy 68.5 ± 2.0 kcal/mol; energy change -5.3 ± 0.4 kcal/mol
- C=C(C)[C@H]1CC[C@@H]1C(=O)O: activation energy 71.1 ± 2.0 kcal/mol; energy change -8.8 ± 0.4 kcal/mol
- OC(O)=CCCC=C1CC1: activation energy 71.8 ± 0.4 kcal/mol; energy change 32.8 ± 0.4 kcal/mol
- C1CC(C2CC2)C1.O=C=O: activation energy 75.5 ± 0.4 kcal/mol; energy change -2.0 ± 0.4 kcal/mol
- O.O=C=C1CCC1C1CC1: activation energy 82.2 ± 0.4 kcal/mol; energy change 41.5 ± 0.4 kcal/mol

**O[C@H]1CC[C@@H]1Cc1ccccc1**
- C=C.O/C=C/Cc1ccccc1: activation energy 67.7 ± 2.1 kcal/mol; energy change 22.7 ± 0.5 kcal/mol
- CCC(O)/C=C\c1ccccc1: activation energy 73.2 ± 2.1 kcal/mol; energy change -3.1 ± 0.5 kcal/mol
- O=CCCCCc1ccccc1: activation energy 76.9 ± 0.5 kcal/mol; energy change -11.6 ± 0.5 kcal/mol

**C=C[C@H]1CC[C@@H]1F**
- C=CC(F)/C=C\C: activation energy 59.8 ± 2.1 kcal/mol; energy change -0.7 ± 0.5 kcal/mol
- C=CC1=CCC1.F: activation energy 65.6 ± 0.5 kcal/mol; energy change 13.9 ± 0.5 kcal/mol
- C=CC1C=CC1.F: activation energy 66.7 ± 0.5 kcal/mol; energy change 20.0 ± 0.5 kcal/mol
- C=CCC(F)C=C: activation energy 72.7 ± 0.5 kcal/mol; energy change -0.9 ± 0.5 kcal/mol
- C=C[C@@H]1C[C@@H](F)C1: activation energy 92.4 ± 0.5 kcal/mol; energy change 1.1 ± 0.5 kcal/mol

**CC(=O)[C@H]1CC[C@H]1C(C)C**
- C=C=O.CC(C)C1CCC1: activation energy 91.3 ± 0.4 kcal/mol; energy change 28.7 ± 0.4 kcal/mol

**NC(=O)C1CCC1**
- N=C(O)C1CCC1: activation energy 45.4 ± 0.5 kcal/mol; energy change 11.2 ± 0.5 kcal/mol
- C=C.C=CC(N)=O: activation energy 61.5 ± 2.1 kcal/mol; energy change 22.5 ± 0.5 kcal/mol
- NC(O)=C1CCC1: activation energy 71.0 ± 0.5 kcal/mol; energy change 25.6 ± 0.5 kcal/mol
- N.O=C=C1CCC1: activation energy 79.5 ± 0.5 kcal/mol; energy change 42.1 ± 0.5 kcal/mol
- N[C@]1(O)[C@H]2CC[C@H]21: activation energy 83.6 ± 0.5 kcal/mol; energy change 37.7 ± 0.5 kcal/mol
- C1CCC1.N=C=O: activation energy 87.5 ± 0.5 kcal/mol; energy change 18.3 ± 0.5 kcal/mol

**NC[C@H]1CC[C@H]1c1cccs1**
- C=C(c1cccs1)C(C)CN: activation energy 82.4 ± 2.1 kcal/mol; energy change -6.8 ± 0.8 kcal/mol
- NCC1C=CC1.c1ccsc1: activation energy 118.6 ± 0.8 kcal/mol; energy change 30.3 ± 0.8 kcal/mol

**FC(F)(F)O[C@H]1CC[C@H]1[C@H]1CO1**
- O=CC[C@@H]1CC[C@@H]1OC(F)(F)F: activation energy 59.9 ± 2.2 kcal/mol; energy change -22.4 ± 0.8 kcal/mol
- CC(=O)[C@@H]1CC[C@@H]1OC(F)(F)F: activation energy 62.4 ± 2.2 kcal/mol; energy change -28.8 ± 0.8 kcal/mol
- OC/C=C1/CCC1OC(F)(F)F: activation energy 64.1 ± 0.8 kcal/mol; energy change -9.5 ± 0.8 kcal/mol

**N#C[C@H]1CC[C@H]1CCO**
- N=C=CCC/C=C/CO: activation energy 58.5 ± 0.6 kcal/mol; energy change 24.8 ± 0.6 kcal/mol
- C=C[C@@H]1CC[C@@H]1C#N.O: activation energy 70.8 ± 0.6 kcal/mol; energy change 12.4 ± 0.6 kcal/mol
- C=O.C[C@@H]1CC[C@@H]1C#N: activation energy 94.8 ± 0.6 kcal/mol; energy change 18.7 ± 0.6 kcal/mol

**Cc1ccc(C2CCC2)cc1**
- C=CC(C)c1ccc(C)cc1: activation energy 78.8 ± 2.0 kcal/mol; energy change -3.8 ± 0.5 kcal/mol

**F[C@H]1CC[C@@H]1C(F)(F)F**
- F.FC(F)(F)C1=CCC1: activation energy 68.1 ± 0.6 kcal/mol; energy change 21.0 ± 0.6 kcal/mol
- F.FC(F)(F)C1C=CC1: activation energy 68.6 ± 0.6 kcal/mol; energy change 19.2 ± 0.6 kcal/mol
- F.FC(F)=C1CCC1F: activation energy 77.9 ± 0.6 kcal/mol; energy change 35.5 ± 0.6 kcal/mol
- F/C=C/CCC(F)(F)F: activation energy 81.4 ± 2.1 kcal/mol; energy change -0.8 ± 0.6 kcal/mol
- C=CC(CF)C(F)(F)F: activation energy 82.5 ± 0.6 kcal/mol; energy change 2.7 ± 0.6 kcal/mol
- FC(F)=CCCC(F)F: activation energy 99.2 ± 0.6 kcal/mol; energy change 9.0 ± 0.6 kcal/mol
- FCCC(F)C=C(F)F: activation energy 103.1 ± 0.6 kcal/mol; energy change 16.6 ± 0.6 kcal/mol

**CC(=O)CC1CCC1**
- C=C.C=CCC(C)=O: activation energy 67.6 ± 2.0 kcal/mol; energy change 23.2 ± 0.3 kcal/mol
- C=C(O)CC1CCC1: activation energy 68.9 ± 0.3 kcal/mol; energy change 11.6 ± 0.3 kcal/mol
- C/C(O)=C\C1CCC1: activation energy 69.6 ± 0.3 kcal/mol; energy change 10.8 ± 0.3 kcal/mol
- C/C(O)=C/C1CCC1: activation energy 71.4 ± 0.3 kcal/mol; energy change 10.1 ± 0.3 kcal/mol
- C=CCCCC(C)=O: activation energy 77.6 ± 2.0 kcal/mol; energy change -3.6 ± 0.3 kcal/mol
- C=C(CC)CC(C)=O: activation energy 79.2 ± 2.0 kcal/mol; energy change -5.7 ± 0.3 kcal/mol
- CC/C=C/CC(C)=O: activation energy 79.3 ± 2.0 kcal/mol; energy change -4.7 ± 0.3 kcal/mol
- C=C1CCC1.CC=O: activation energy 80.9 ± 0.4 kcal/mol; energy change 30.9 ± 0.3 kcal/mol
- CCC/C=C/C(C)=O: activation energy 83.2 ± 0.3 kcal/mol; energy change -6.9 ± 0.3 kcal/mol
- CCC/C=C\C(C)=O: activation energy 83.2 ± 0.3 kcal/mol; energy change -4.9 ± 0.3 kcal/mol
- C[C@]1(O)C[C@@H]2C[C@H]1C2: activation energy 84.9 ± 0.3 kcal/mol; energy change 2.9 ± 0.3 kcal/mol
- C.O=C=CC1CCC1: activation energy 88.5 ± 0.3 kcal/mol; energy change 25.9 ± 0.3 kcal/mol
- C=C1CCC1.C[C]O: activation energy 90.4 ± 0.3 kcal/mol; energy change 81.7 ± 0.3 kcal/mol
- CC(=O)[C@@H]1C[C@H](C)C1: activation energy 109.2 ± 0.3 kcal/mol; energy change -2.2 ± 0.3 kcal/mol
- C[C]OC1CCCC1: activation energy 110.5 ± 0.3 kcal/mol; energy change 45.0 ± 0.3 kcal/mol